Isomers, calculated energies in eV (gas phase, electronic energies; best shapes found)

CNCC(C)C(C)=N  0.00
C=CC(C)(N)CNC  0.36 ± 0.02
CN[C@@H]1[C@@H](C)[C@@]1(C)N  0.55 ± 0.02

CCC1=CC(C)=C2CCC12O  0.00
CC[C@@H]1C=C(C)C2=CC[C@]21O  0.33 ± 0.02
CCC12C=C(C)C(=C1O)CC2  1.98 ± 0.02

C#CC1C=C(C)NP1  0.00
C#CC(C#CC)PN  1.18 ± 0.02
C=C=C1C(=C)C1PN  1.66 ± 0.02

CC[C@@]1(C)OC[C@H](CCl)S1  0.00
CC[C@@]1(C)OCC[C@@H](Cl)S1  0.07 ± 0.03
C/C=C(/C)SC(Cl)CCO  0.63 ± 0.03
C=C(CC)SC(Cl)CCO  0.74 ± 0.03
C/C=C(\C)OCCC(S)Cl  0.86 ± 0.03
C=C(CC)OCCC(S)Cl  0.86 ± 0.03

CN(P)C=N  0.00
C/N=C/NP  0.03 ± 0.02
CNNC=P  1.49 ± 0.02
CN1NC1P  1.97 ± 0.02
C/N=[NH+]/[CH-]P  2.16 ± 0.02

C/C=C1\OCCC(C)(F)C1=O  0.00
C=CC(C)(F)C(=O)C(=O)CC  0.25 ± 0.03
C=CC(C)(F)C(=O)/C(O)=C/C  0.36 ± 0.03
C=C[C@@](C)(F)[C@]1(O)C(=O)[C@H]1C  1.68 ± 0.03